Reactions found by calculation (electronic energies, gas phase; products apart; closed-shell steps only; from a machine-learned potential)

reactant: C[S:1][N:2]1C[C:3]12[NH:4][O:5]2
product: C[S:1]1=[N:2]C[C:3](=[NH:4])[O:5]1
bonds: broken N2-C3, N4-O5; formed S1-O5
reaction energy: -55.5 ± 0.5 kcal/mol
barrier: 16.1 ± 0.5 kcal/mol

reactant: CC(P)[C:1](C)([CH3:2])[OH:3]
product: CC(P)[C:1](C)=[CH2:2].[OH2:3]
bonds: broken C1-O3, C2-H4; formed O3-H4
reaction energy: 14.9 ± 0.5 kcal/mol
barrier: 67.9 ± 0.5 kcal/mol

reactant: C[CH:1]([PH2:2])[C:3](C)(C)[OH:4]
product: C[CH:1]([C:3](C)(C)[PH2:2])[OH:4]
bonds: broken C1-P2, C3-O4; formed C1-O4, P2-C3
reaction energy: 2.9 ± 0.5 kcal/mol
barrier: 81.8 ± 0.5 kcal/mol

reactant: C[CH:1](P)[C:2](C)(C)[OH:3]
product: C[C:2](C)=[O:3].C[CH2:1]P
bonds: broken C1-C2, O3-H4; formed C1-H4
reaction energy: 9.8 ± 0.5 kcal/mol
barrier: 85.2 ± 0.5 kcal/mol

reactant: CC(P)[C:1](C)([CH3:2])[OH:3]
product: CC(P)[C:1](C)=[O:3].[CH4:2]
bonds: broken C1-C2, O3-H4; formed C2-H4
reaction energy: 6.3 ± 0.5 kcal/mol
barrier: 86.3 ± 0.5 kcal/mol

reactant: CC(C)(O)[CH:2]([CH3:1])[PH2:3]
product: CC(C)(O)[CH:2]=[PH:3].[CH4:1]
bonds: broken C1-C2, P3-H4; formed C1-H4
reaction energy: 19.2 ± 0.5 kcal/mol
barrier: 90.3 ± 2.1 kcal/mol

reactant: CC[C@@](C[C@@H]1CN1)([NH2:1])[SH:2]
product: CC[C@@](C[C@@H]1CN1)([NH3+:1])[S-:2]
bonds: broken S2-H3; formed N1-H3
reaction energy: 18.9 ± 0.6 kcal/mol
barrier: 32.9 ± 0.6 kcal/mol

reactant: CC[C@@:1](N)([SH:2])[CH2:3][C@@H]1CN1
product: C1NC1[CH3:3].CC[C:1](N)=[S:2]
bonds: broken C1-C3, S2-H4; formed C3-H4
reaction energy: 4.7 ± 0.6 kcal/mol
barrier: 74.5 ± 0.7 kcal/mol

reactant: C[CH2:1][C@:2](N)(C[C@@H]1CN1)[SH:3]
product: C[CH3:1].N[C:2](CC1CN1)=[S:3]
bonds: broken C1-C2, S3-H4; formed C1-H4
reaction energy: 1.2 ± 0.6 kcal/mol
barrier: 74.6 ± 0.6 kcal/mol

reactant: CC[C@@H](P)[O:1][C@:2](C)(CN)[SH:3]
product: CCC(P)[OH:1].C[C:2](CN)=[S:3]
bonds: broken O1-C2, S3-H4; formed O1-H4
reaction energy: 15.2 ± 0.7 kcal/mol
barrier: 39.2 ± 0.7 kcal/mol

reactant: CC[C@@H](P)O[C@@:1](CN)([CH3:2])[SH:3]
product: CCC(P)O[C:1](CN)=[S:3].[CH4:2]
bonds: broken C1-C2, S3-H4; formed C2-H4
reaction energy: 6.0 ± 0.7 kcal/mol
barrier: 88.6 ± 0.7 kcal/mol